Calculated reactions, lowest barriers found (electronic energies, gas phase; products apart; closed-shell steps only)

# FC1COC12CC2
1. C=C[C@@H]1OC[C@H]1F; activation energy 291 ± 2 kJ/mol, ΔE = -33 ± 2 kJ/mol
2. C1=CC2(CC2)O1.F; activation energy 292 ± 2 kJ/mol, ΔE = 76 ± 2 kJ/mol
3. C=O.FC=C1CC1; activation energy 320 ± 2 kJ/mol, ΔE = 88 ± 2 kJ/mol
4. FCCC1=CCO1; activation energy 322 ± 2 kJ/mol, ΔE = -26 ± 2 kJ/mol
5. OCC(F)C1=CC1; activation energy 333 ± 2 kJ/mol, ΔE = 59 ± 2 kJ/mol
6. F[C-]1C[OH+]C12CC2; activation energy 391 ± 2 kJ/mol, ΔE = 382 ± 2 kJ/mol
7. CCC1=C(F)CO1; activation energy 400 ± 2 kJ/mol, ΔE = -7 ± 2 kJ/mol


# CCC(=C=C1CN1CC)C#N
1. C=[N+]([C-]=C=C(C#N)CC)CC; activation energy 158 ± 9 kJ/mol, ΔE = 64 ± 3 kJ/mol
2. CC/N=C1/C/C1=C(\C#N)CC; activation energy 170 ± 9 kJ/mol, ΔE = -45 ± 3 kJ/mol
3. C/C=N/CC#CC(C#N)CC; activation energy 172 ± 3 kJ/mol, ΔE = -86 ± 3 kJ/mol
4. C/C=C(\C#N)C#CCNCC; activation energy 223 ± 3 kJ/mol, ΔE = -80 ± 3 kJ/mol


# CC1=C2PCC=CC2=CC1
1. CC1C=CC2=C1PCC=C2; activation energy 128 ± 3 kJ/mol, ΔE = 14 ± 3 kJ/mol
2. CC1=CCC2=C1PCC=C2; activation energy 130 ± 3 kJ/mol, ΔE = 2 ± 3 kJ/mol
3. C=C1CCC2=C1PCC=C2; activation energy 328 ± 3 kJ/mol, ΔE = 11 ± 3 kJ/mol
4. CC1=C2PC=CC=C2CC1; activation energy 393 ± 3 kJ/mol, ΔE = 0 ± 3 kJ/mol